Loss of methanol, calculated reaction energy and barrier (electronic energies, gas phase; products apart; closed-shell steps only)

reaction energy, barrier in kcal/mol
- CO[C@@]1(Cl)ON=C[C@@H](O)O1 → CO.O=C/C=N\OC(=O)Cl: 13 ± 1, 37 ± 1
- CCSC(=S)C(C)(O)OC → CCSC(=S)C(C)=O.CO: 13 ± 1, 46 ± 1
- COC(O)Cl → CO.O=CCl: 11 ± 1, 47 ± 1
- COC1(C=O)CCSC1=C=N → CO.N#CC1=C(C=O)CCS1: -14 ± 1, 48 ± 1
- CNC(COC)OC → C/N=C\COC.CO: 18 ± 1, 56 ± 1
- CO[C@@H]1NC(=O)S[C@]1(C)F → CC1(F)C=NC(=O)S1.CO: 24 ± 1, 56 ± 1
- CONC(N)C(C)=O → CC(=O)C(=N)N.CO: -33 ± 1, 57 ± 1
- CNSC(=N)NC(=O)OC → CNSC(=N)N=C=O.CO: 28 ± 1, 57 ± 1
- C=C(C)C(C)(OC)PO → C=C(C)/C(C)=P\O.CO: 12 ± 1, 58 ± 1
- CNC(COC)OC → C/N=C/COC.CO: 14 ± 1, 60 ± 1
- CO[C@@]1(C)[C@H](N)CCS[C@H]1C → C=C1[C@H](N)CCS[C@H]1C.CO: 18 ± 1, 72 ± 1
- OCN1COCC1CF → CO.FCC1COC=N1: 7 ± 1, 82 ± 2